Calculated barriers (electronic energies, gas phase; from a machine-learned potential, ±0.6 kcal/mol)

# CCC[C@@H](C)[C@@H](N)F

| product | barrier (kcal/mol) |
|---|---|
| CCCC(C)C=N.F | 43.0 |
| CCC/C(C)=C\N.F | 47.1 |
| CCC/C(C)=C/F.N | 84.2 |
| CCCCC.N=CF | 106.3 |